Calculated reactions, lowest barriers found (gas phase, no zero-point energy; reactants and products apart; closed-shell steps only)

**CC(=C=O)SC(C)(C)CCN**

| product | reaction energy (kcal/mol) | barrier (kcal/mol) |
|---|---|---|
| C=C(C)CCN.CC(=S)C=O | 20.3 ± 0.8 | 54.3 ± 0.9 |
| C[C@H]1S[C@](C)(CCN)CC1=O | -22.8 ± 0.8 | 61.9 ± 0.8 |
| C=CC(C)(C)SC(C)=C=O.N | 12.7 ± 0.8 | 66.6 ± 0.8 |
| CC1=C(O)C(CN)C(C)(C)S1 | -18.4 ± 0.8 | 74.2 ± 0.8 |

**CC(S)(CN)NP**

| product | reaction energy (kcal/mol) | barrier (kcal/mol) |
|---|---|---|
| CC([S-])(CN)[NH2+]P | 18.7 ± 0.5 | 32.8 ± 0.5 |
| CC1(S)CNPN1.[H][H] | 9.3 ± 0.5 | 61.2 ± 0.5 |
| C=C(S)CN.NP | 20.2 ± 0.5 | 79.1 ± 0.5 |
| C/C(=C/N)NP.S | 16.1 ± 0.5 | 82.5 ± 0.5 |

**CC(Br)C(=C=S)C(=O)O**

| product | reaction energy (kcal/mol) | barrier (kcal/mol) |
|---|---|---|
| C/C=C(/C(=O)O)C(=S)Br | 1.3 ± 0.6 | 38.3 ± 0.7 |
| CC(Br)C#CS.O=C=O | 13.4 ± 0.6 | 51.8 ± 0.7 |
| CC(Br)C=C=S.O=C=O | -1.7 ± 0.6 | 58.3 ± 0.6 |

**C=C(P)C=O.C=NN1C=C1**

| product | reaction energy (kcal/mol) | barrier (kcal/mol) |
|---|---|---|
| O=C=C(P)CCNN1C=C1 | -17.9 ± 0.7 | 40.9 ± 0.7 |
| C/C(P)=C\O/C=N\N1C=C1 | -12.2 ± 0.7 | 47.8 ± 0.7 |

**OC1NC=CCS1**

| product | reaction energy (kcal/mol) | barrier (kcal/mol) |
|---|---|---|
| C=C/C=[NH+]\C(O)[S-] | 31.1 ± 0.5 | 35.9 ± 0.5 |
| N=CCCSC=O | -0.6 ± 0.5 | 37.7 ± 0.5 |
| O=CN/C=C\CS | -7.0 ± 0.5 | 38.8 ± 0.5 |
| N/C=C\CSC=O | -3.5 ± 0.5 | 40.9 ± 0.5 |
| O/C=N\C=C/CS | 5.8 ± 0.5 | 43.8 ± 0.5 |
| C1=CN=CSC1.O | 7.6 ± 0.5 | 50.2 ± 0.5 |

**CC(=O)COP.CCC(=S)CP**

| product | reaction energy (kcal/mol) | barrier (kcal/mol) |
|---|---|---|
| C/C=C(\CP)SC(C)(O)COP | -7.5 ± 0.8 | 25.4 ± 0.8 |
| CCC(S)(CP)O/C(C)=C/OP | 3.0 ± 0.8 | 31.7 ± 0.8 |
| C=C(COP)OC(S)(CC)CP | 7.0 ± 0.8 | 32.7 ± 0.8 |
| CCC(CP)SPOCC(C)=O | -30.8 ± 0.8 | 40.8 ± 0.9 |
| C=C(COP)OSC(CC)CP | 17.2 ± 0.8 | 47.1 ± 0.8 |
| CCC(=S)CPOC(C)COP | -19.2 ± 0.8 | 62.5 ± 0.8 |

**C#CC/C(C)=C(\N)[O-]**

| product | reaction energy (kcal/mol) | barrier (kcal/mol) |
|---|---|---|
| [CH-]=C1CC(C)=C([O-])[NH2+]1 | 23.3 ± 0.6 | 26.6 ± 0.6 |

**COC(O)(SC)N(N)[SiH3]**

| product | reaction energy (kcal/mol) | barrier (kcal/mol) |
|---|---|---|
| CO[SiH3].CS/C(O)=N/N | -4.4 ± 0.6 | 27.5 ± 0.6 |
| CO.CSC(=O)N(N)[SiH3] | -6.7 ± 0.6 | 35.1 ± 0.6 |
| COC(=O)SC.NN[SiH3] | -2.5 ± 0.6 | 38.0 ± 0.6 |
| COC(=O)N(N)[SiH3].CS | -11.0 ± 0.7 | 44.2 ± 0.6 |
| COC(O)(N[SiH2]N)SC | -54.3 ± 0.6 | 62.0 ± 0.7 |
| COC1(O)SC[SiH2]N1N.[H][H] | 8.4 ± 0.6 | 72.9 ± 0.6 |

**ClC1=CCNNC1**

| product | reaction energy (kcal/mol) | barrier (kcal/mol) |
|---|---|---|
| C=C(Cl)CCN=N | 7.8 ± 0.5 | 59.0 ± 0.5 |
| N=C/C(Cl)=C\CN | -11.3 ± 0.5 | 65.0 ± 0.5 |
| N=C/C=C(/Cl)CN | -12.4 ± 0.5 | 67.0 ± 0.5 |
| ClC1=CCN[NH2+][CH-]1 | 45.9 ± 0.5 | 74.2 ± 0.5 |
| C1#CCNNC1.Cl | 70.0 ± 0.5 | 90.7 ± 0.5 |

**C=CC(C)(Cl)/C(CO)=N/CC**

| product | reaction energy (kcal/mol) | barrier (kcal/mol) |
|---|---|---|
| CC/N=C1\CO[C@H](C)[C@]1(C)Cl | -16.3 ± 0.8 | 54.5 ± 0.8 |
| CC/N=C1\COCCC1(C)Cl | -14.6 ± 0.8 | 63.2 ± 0.8 |
| C=CC(C)(Cl)/C=N/CC.C=O | 18.0 ± 0.8 | 95.9 ± 0.8 |

**C#CC(C)C#CBC**

| product | reaction energy (kcal/mol) | barrier (kcal/mol) |
|---|---|---|
| C=[C-]C(C)C#C[B+]C | 48.5 ± 0.6 | 49.2 ± 0.6 |
| CB1C=C=CC(C)=C1 | -23.3 ± 0.6 | 72.4 ± 0.6 |
| [CH-]=CC(C)C#C[B+]C | 65.3 ± 2.1 | 72.4 ± 0.6 |
| C#C[C@H]1C[C@@H]1C=BC | 16.2 ± 0.6 | 82.8 ± 0.6 |

**CCC(=O)N(O)CO**

| product | reaction energy (kcal/mol) | barrier (kcal/mol) |
|---|---|---|
| C=O.CC/C(O)=N\O | 26.8 ± 0.6 | 31.8 ± 0.6 |
| CCC(=O)[NH+]([O-])CO | 26.5 ± 0.6 | 57.5 ± 0.6 |
| CCC(=O)/N=C/O.O | -27.7 ± 0.6 | 71.1 ± 0.6 |